Loss of ammonia, calculated reaction energy and barrier (gas phase, electronic energies; products apart; closed-shell steps only; machine-learned potential, ±0.02 eV)

(reaction energy, barrier; eV)
CC(C)C(C)(N)C=S → CC(C)=C(C)C=S.N: +0.43, 3.15
CC(C)=C(C)C#CCCN → C=CC#CC(C)=C(C)C.N: +0.56, 2.74
C[C@@H]1C(=N)OC[C@H]1N → CC1C=COC1=N.N: +0.66, 3.32
C=CNN(C)N → C=C/N=N/C.N: -0.49, 2.14
CC(C)(N)C(C)(S)Br → C=C(C)C(C)(S)Br.N: +0.78, 3.18
NCC(N)C#CC=O → C=C(N)C#CC=O.N: +0.42, 2.68